Calculated reaction path (gas phase, electronic energies; from a machine-learned potential, ±3 kJ/mol)

O/C=C\C(O)Cl → Cl.O=C/C=C/O (loss of hydrogen chloride)

Start (Å)
O -1.9 -0.9 0.6
C -0.6 -1.3 0.5
C 0.4 -0.5 0.2
C 0.5 0.9 -0.1
O 1.6 1.3 -0.7
Cl -1.0 1.5 -1.0
H -2.0 -0.0 0.2
H -0.5 -2.3 0.8
H 1.4 -1.0 0.2
H 0.4 1.6 0.8
H 1.8 0.7 -1.5

Saddle point (Å), 51 kJ/mol above the start
O 0.2 -1.5 1.3
C 0.7 -1.2 0.1
C 0.5 -0.1 -0.7
C -0.0 1.0 -0.1
O -0.4 2.1 -0.8
Cl -2.1 0.1 1.2
H -0.7 -0.9 1.4
H 1.3 -2.1 -0.3
H 0.7 -0.1 -1.7
H 0.0 1.2 1.0
H -0.5 1.8 -1.7

Product (Å), 0 kJ/mol from the start
O 0.1 -1.5 1.1
C 0.7 -1.3 0.0
C 0.6 -0.1 -0.8
C -0.2 0.9 -0.5
O -0.3 2.1 -1.2
Cl -2.1 0.1 2.6
H -1.2 -0.6 2.0
H 1.4 -2.1 -0.4
H 1.2 -0.1 -1.7
H -0.7 1.0 0.4
H 0.2 2.0 -2.0

Bond lengths, start to saddle to product (Å; atoms in order): O1-H7 0.97, 1.06, 1.82; C4-Cl6 1.85, 2.63, 3.78; Cl6-H7 2.23, 1.76, 1.30


CC1=C[C@H](C)CC[Si@H]1S → C[C@@H]1CC[Si@H]2S[C@@]2(C)C1

Start (Å)
C 1.4 2.2 -1.0
C 0.7 1.1 -0.3
C 0.2 0.0 -1.1
C -0.6 -1.2 -0.6
C -1.6 -1.5 -1.7
C -1.2 -1.0 0.7
C -0.3 -0.7 1.8
Si 0.5 1.0 1.5
S 2.3 1.3 2.5
H 1.5 2.1 -2.1
H 2.5 2.3 -0.6
H 1.0 3.1 -0.8
H 0.4 0.1 -2.2
H 0.1 -2.0 -0.6
H -2.3 -0.7 -1.8
H -2.1 -2.4 -1.4
H -1.1 -1.7 -2.7
H -2.0 -0.2 0.6
H -1.8 -1.9 0.9
H -0.8 -0.7 2.8
H 0.5 -1.4 1.9
H -0.4 2.1 2.0
H 3.0 0.3 1.9

Saddle point (Å), 221 kJ/mol above the start
C 1.0 2.5 -0.9
C 0.5 1.2 -0.2
C 0.5 0.0 -0.9
C -0.2 -1.2 -0.4
C -0.7 -2.0 -1.5
C -1.3 -0.9 0.6
C -0.8 -0.3 2.0
Si 0.5 1.0 1.7
S 2.5 0.5 1.8
H 1.4 2.3 -1.9
H 1.8 3.0 -0.3
H 0.1 3.1 -0.9
H 0.8 0.0 -2.0
H 0.6 -1.8 0.1
H -1.5 -1.5 -2.0
H -1.2 -3.0 -1.2
H 0.0 -2.3 -2.3
H -2.0 -0.2 0.2
H -1.8 -1.8 0.8
H -1.6 0.1 2.6
H -0.3 -1.1 2.6
H 0.1 2.3 2.3
H 1.6 0.2 -0.2

Product (Å), 34 kJ/mol from the start
C 1.4 2.4 -0.7
C 0.9 1.2 0.0
C 0.5 0.1 -0.9
C -0.1 -1.2 -0.3
C -0.5 -2.2 -1.4
C -1.3 -0.9 0.6
C -1.0 -0.2 1.9
Si 0.2 1.2 1.7
S 2.2 0.6 1.3
H 2.2 2.2 -1.4
H 1.7 3.2 0.0
H 0.5 2.8 -1.3
H -0.2 0.5 -1.6
H 0.6 -1.7 0.4
H -1.3 -1.7 -2.0
H -0.9 -3.1 -1.0
H 0.4 -2.4 -2.0
H -2.0 -0.2 -0.0
H -1.9 -1.8 0.7
H -1.9 0.1 2.4
H -0.6 -1.0 2.6
H -0.0 2.4 2.4
H 1.4 -0.2 -1.5

Bond lengths, start to saddle to product (Å; atoms in order): S9-H23 1.34, 2.22, 3.10; C2-S9 3.31, 2.89, 1.90; C3-H23 4.08, 1.31, 1.10


C[C@H](S)C#C[BH2-][OH+][C@@]1(C)N=CS1 → C#N.CC(=S)[OH+][BH2-]C#CC(C)S (retro-[2+2] cycloaddition)

Start (Å)
B 1.4 0.6 1.7
C 0.4 1.1 0.7
C -0.4 1.4 -0.2
C -1.4 1.9 -1.1
C -0.7 2.4 -2.4
S -2.4 3.2 -0.3
H 1.3 1.0 2.8
H 2.6 0.5 1.3
H -2.0 1.0 -1.4
H -0.1 1.6 -2.9
H -0.1 3.2 -2.2
H -1.5 2.7 -3.1
H -3.2 3.4 -1.4
C 1.8 -1.9 -0.2
C 0.7 -1.9 0.9
O 1.1 -1.1 2.0
N 0.4 -3.3 1.4
C -0.8 -3.3 1.0
S -1.0 -1.7 0.3
H 2.7 -2.2 0.3
H 1.5 -2.6 -0.9
H 1.9 -0.9 -0.6
H 0.4 -1.2 2.7
H -1.5 -4.1 1.0

Saddle point (Å), 216 kJ/mol above the start
B 1.9 1.0 1.7
C 0.9 1.5 0.7
C -0.0 1.8 -0.1
C -1.1 2.1 -1.0
C -0.5 2.6 -2.4
S -2.1 3.4 -0.2
H 1.7 1.2 2.9
H 2.9 0.4 1.3
H -1.7 1.2 -1.2
H 0.1 1.8 -2.8
H 0.1 3.4 -2.2
H -1.3 2.8 -3.1
H -2.9 3.5 -1.2
C 1.4 -2.1 -0.1
C 0.3 -2.0 0.9
O 0.6 -1.3 2.0
N 0.2 -3.9 1.3
C -0.9 -4.0 0.8
S -1.4 -1.8 0.3
H 2.3 -2.4 0.4
H 1.2 -2.8 -0.9
H 1.5 -1.1 -0.6
H -0.2 -1.1 2.4
H -1.7 -4.6 0.4

Product (Å), 4 kJ/mol from the start
B 1.3 0.6 1.5
C 0.6 1.2 0.4
C -0.0 1.8 -0.6
C -0.7 2.4 -1.7
C 0.2 3.0 -2.7
S -1.9 3.6 -1.0
H 1.3 1.1 2.6
H 2.3 -0.0 1.3
H -1.3 1.7 -2.2
H 0.9 2.3 -3.1
H 0.8 3.8 -2.2
H -0.3 3.5 -3.5
H -2.4 4.0 -2.1
C 0.7 -2.1 0.1
C -0.3 -1.7 1.1
O 0.2 -0.8 2.0
N 0.9 -4.9 1.9
C -0.2 -5.2 2.1
S -1.9 -2.1 1.2
H 1.5 -2.5 0.6
H 0.2 -2.9 -0.6
H 1.0 -1.3 -0.5
H -0.5 -0.5 2.5
H -1.2 -5.4 2.2

Changing bonds at start, saddle and product (Å; atoms numbered as listed): C15-N17 1.46, 1.98, 3.55; C18-S19 1.75, 2.28, 3.61